Easiest reactions found, calculated (gas phase, no zero-point energy; reactants and products apart; closed-shell steps only)

**C/C(C=O)=N\O.NC1(Cl)NS1**
  C/C(=N\O)[C@H](O)N[C@@]1(Cl)NS1   barrier 37.9 ± 0.8 kcal/mol, ΔE = -10.6 ± 0.8 kcal/mol  (addition)


**CC(F)C1=CCCN1**
  C=CC1=CCCN1.F   barrier 55.8 ± 0.6 kcal/mol, ΔE = +12.8 ± 0.6 kcal/mol  (loss of hydrogen fluoride)
  CC(F)C(=N)C1CC1   barrier 73.6 ± 2.1 kcal/mol, ΔE = +12.4 ± 0.6 kcal/mol  ([1,3] shift of a group)


**CN(C)C1(C)CCO1**
  C=C(C)N(C)C.C=O   barrier 32.0 ± 0.6 kcal/mol, ΔE = +13.0 ± 0.6 kcal/mol  (retro-[2+2] cycloaddition)
  C=C.CC(=O)N(C)C   barrier 48.6 ± 0.6 kcal/mol, ΔE = -9.6 ± 0.6 kcal/mol  (retro-[2+2] cycloaddition)
  CC1=CCO1.CNC   barrier 66.7 ± 0.6 kcal/mol, ΔE = +28.3 ± 0.6 kcal/mol  (loss of dimethylamine)


**COC(C)(N)C(=N)N(C)C=O**
  C/N=C/O.COC(C)(N)C#N   barrier 36.6 ± 0.8 kcal/mol, ΔE = +19.6 ± 0.8 kcal/mol
  CC(=N)C(=N)N(C)C=O.CO   barrier 52.6 ± 0.8 kcal/mol, ΔE = +13.3 ± 0.8 kcal/mol  (loss of methanol)
  C=C(N)C(=N)N(C)C=O.CO   barrier 62.4 ± 0.8 kcal/mol, ΔE = +16.4 ± 0.8 kcal/mol  (loss of methanol)
  CN(C=N)C=O.COC(C)=N   barrier 71.4 ± 0.8 kcal/mol, ΔE = +4.7 ± 0.8 kcal/mol
  C.COC(C)(N)C(=N)N=C=O   barrier 90.5 ± 0.8 kcal/mol, ΔE = +1.4 ± 0.8 kcal/mol  (loss of methane)


**CC1=COC(C)=C(S)N1C**
  CC1=COC(C)=C([S-])[NH+]1C   barrier 28.8 ± 0.7 kcal/mol, ΔE = +13.2 ± 0.7 kcal/mol  ([1,3] hydrogen shift)
  CC1=CO[C@]2(C)S[C@@H]2N1C   barrier 43.7 ± 0.8 kcal/mol, ΔE = -5.0 ± 0.7 kcal/mol
  C#CC.C/N=C(/S)C(C)=O   barrier 71.4 ± 0.7 kcal/mol, ΔE = +32.6 ± 0.7 kcal/mol  (retro-[4+2] cycloaddition)


**BC(=C)CCC.O=C=C(O)S**
  BC(CCC)CC(=O)C(O)=S   barrier 11.2 ± 0.8 kcal/mol, ΔE = -46.7 ± 0.8 kcal/mol  (addition)
  BC(CCC)CC(=O)C(=O)S   barrier 15.1 ± 0.8 kcal/mol, ΔE = -49.2 ± 0.8 kcal/mol  (addition)


**CCC(=C=C=NCN)NN**
  CCC(=C=C[N-]CN)[NH+]=N   barrier 48.1 ± 0.7 kcal/mol, ΔE = +37.0 ± 0.7 kcal/mol  ([1,5] hydrogen shift)
  C=C.NC/N=C/C#CNN   barrier 61.0 ± 0.7 kcal/mol, ΔE = +34.4 ± 0.7 kcal/mol  (loss of ethylene)


**CCC1(OC)C=CO1**
  CC/C(=C\C=O)OC   barrier 18.4 ± 0.3 kcal/mol, ΔE = -24.9 ± 0.4 kcal/mol  (ring opening)
  CC/C(=C/C=O)OC   barrier 25.3 ± 0.3 kcal/mol, ΔE = -20.8 ± 0.3 kcal/mol  (ring opening)
  C=O.CCC1=CCO1   barrier 56.0 ± 0.3 kcal/mol, ΔE = +16.6 ± 0.4 kcal/mol  (loss of formaldehyde)


**NCC1=C[C@H](N)[C@@](S)(Cl)C1**
  Cl.NCC1=CC(N)=C(S)C1   barrier 41.3 ± 0.7 kcal/mol, ΔE = +4.9 ± 0.7 kcal/mol  (loss of hydrogen chloride)
  Cl.NCC1=CC(N)C(S)=C1   barrier 41.5 ± 0.8 kcal/mol, ΔE = +14.6 ± 0.7 kcal/mol  (loss of hydrogen chloride)
  NCC1=CC(N)[C-]([SH+]Cl)C1   barrier 41.6 ± 0.7 kcal/mol, ΔE = +28.7 ± 0.7 kcal/mol  ([1,2] shift of a group)
  N/C=C/C(CN)CC(=S)Cl   barrier 63.6 ± 2.2 kcal/mol, ΔE = +10.2 ± 0.7 kcal/mol
  NCC1=CC(N)C(Cl)=C1.S   barrier 65.8 ± 0.7 kcal/mol, ΔE = +18.0 ± 0.7 kcal/mol  (loss of hydrogen sulfide)
  NC/C=C(/CN)CC(=S)Cl   barrier 67.4 ± 0.8 kcal/mol, ΔE = +14.6 ± 0.7 kcal/mol
  C=C1C=C(N)C(S)(Cl)C1.N   barrier 75.3 ± 0.7 kcal/mol, ΔE = +4.1 ± 0.7 kcal/mol  (loss of ammonia)
  C/C(=C\C(N)C(=S)Cl)CN   barrier 75.7 ± 0.7 kcal/mol, ΔE = +12.7 ± 0.7 kcal/mol
  NC[C@@H]1C[C@](S)(Cl)[C@H]2N[C@@H]12   barrier 79.2 ± 0.7 kcal/mol, ΔE = +10.3 ± 0.7 kcal/mol


**CN1N=CCN2OC12**
  CN1N=CCN1C=O   barrier 27.6 ± 2.2 kcal/mol, ΔE = -38.1 ± 0.6 kcal/mol
  C/N=N/C1CN1C=O   barrier 30.8 ± 0.6 kcal/mol, ΔE = -24.5 ± 0.6 kcal/mol
  CN1N=CC=[NH+]C1[O-]   barrier 36.9 ± 0.6 kcal/mol, ΔE = -29.9 ± 0.6 kcal/mol
  CN1N=CCNC1=O   barrier 42.7 ± 2.1 kcal/mol, ΔE = -72.7 ± 0.6 kcal/mol


**BNC1OOC(C)=C1O**
  BN[C@H]1O[C@@]1(O)C(C)=O   barrier 12.3 ± 2.1 kcal/mol, ΔE = -53.0 ± 0.7 kcal/mol  ([1,3] shift of a group)


**C=C/C(=N\C)C(C)(C)OC**
  C=N/C(=C\C)C(C)(C)OC   barrier 37.2 ± 0.7 kcal/mol, ΔE = -0.1 ± 0.7 kcal/mol  ([1,5] hydrogen shift)
  C/N=C1\C(C)COC1(C)C   barrier 58.3 ± 2.1 kcal/mol, ΔE = -25.1 ± 0.7 kcal/mol
  COC(C)(C)C1=CCCN1   barrier 100.1 ± 2.1 kcal/mol, ΔE = -17.5 ± 0.7 kcal/mol